Isomers, calculated energies in kcal/mol (electronic energies, gas phase; best shapes found; ±0.6 kcal/mol)

isomer,energy
C/N=C(/CC=O)C(=O)O,0
CN1OC(O)CC1=C=O,58
CN(O)C(=C=O)CC=O,63